Loss of methylamine, calculated reaction energy and barrier (electronic energies, gas phase; products apart; closed-shell steps only; ±0.6 kcal/mol)

reaction energy, barrier in kcal/mol
CNC(O)(P)COCCC=O → CN.O=CCCOCC(=O)P: 13.7, 38.3
CNCC(S)CSC → C=C(S)CSC.CN: 17.6, 65.0
CN[C@@H](C)C[C@H](C)O → C/C=C/C(C)O.CN: 21.8, 70.7
COC(C)(N)C(C)(C)Cl → CC(=O)C(C)(C)Cl.CN: 6.8, 71.1
C=C(CS)C(S)CN → C=C(C=S)CS.CN: 20.7, 72.1
NCOC1CCSCC1 → CN.O=C1CCSCC1: 7.3, 72.1
CCC(O)(C=S)CN → CCC(=O)C=S.CN: 17.3, 100.4